Computed reactions, easiest found (gas phase, no zero-point energy; relative to separate molecules; products apart, ions in contact; closed-shell steps only; machine-learned potential)

reaction, reaction energy, barrier (kJ/mol)
C[C@H]1C[C@H](N)CN=C1CCl -> C[C@H]1C[C@H](N)CN/C1=C/Cl | 20 ± 3 | 256 ± 3
C[C@H]1C[C@H](N)CN=C1CCl -> CC1CC=CN=C1CCl.N | 51 ± 3 | 278 ± 3
C[C@H]1C[C@H](N)CN=C1CCl -> CC1C=CCN=C1CCl.N | 59 ± 3 | 307 ± 3
C[C@H]1C[C@H](N)CN=C1CCl -> C=N[C@@H](CCl)[C@@H](C)CC=N | 85 ± 3 | 317 ± 3
C[C@H]1C[C@H](N)CN=C1CCl -> C.NC1C=NC(CCl)=CC1 | 82 ± 3 | 340 ± 3
C[C@H]1C[C@H](N)CN=C1CCl -> C=N[C@@H](CCl)[C@@H](C)/C=C/N | 92 ± 3 | 379 ± 3
C[C@H]1C[C@H](N)CN=C1CCl -> CC(C)/C(CCl)=N\CC=N | 84 ± 3 | 439 ± 3
C[C@H]1C[C@H](N)CN=C1CCl -> C/N=C(/CCl)C(C)CC=N | 92 ± 3 | 442 ± 3
NC1=C=CC(CCl)=CC1 -> N=C1C=CC(CCl)=CC1 | -184 ± 3 | 102 ± 3
NC1=C=CC(CCl)=CC1 -> C=C/C(=C\C#CN)CCl | -12 ± 3 | 130 ± 3
NC1=C=CC(CCl)=CC1 -> Nc1ccc(CCl)cc1 | -297 ± 3 | 145 ± 3
C#C[SiH]1N=C=C(C)N1 -> C#C/[SiH]=N/[C]C(C)=N | 35 ± 9 | 96 ± 9
C#C[SiH]1N=C=C(C)N1 -> C#C/[Si-]=[NH+]\C(C)C#N | -127 ± 9 | 167 ± 9
CC(N)C#CC(C)(C)C(C)C -> C=CC.CC(C)=C=CC(C)N | 98 ± 3 | 264 ± 3
CC(N)C#CC(C)(C)C(C)C -> CC1N/C1=C/C(C)(C)C(C)C | 36 ± 3 | 376 ± 9
CC(N)C#CC(C)(C)C(C)C -> C#CC(C)N.CC(C)=C(C)C | 110 ± 3 | 430 ± 3
CC(N)C#CC(C)(C)C(C)C -> CC(C)C(C)(C)/C=C1/CC1N | 37 ± 3 | 467 ± 3
C=C1C=C2OC[C@H](O2)[C@H]1S -> C=C1[C@H]2C[C@H](OC2=O)[C@H]1S | -271 ± 3 | 130 ± 9
C=C1CCC1=N.C=CCN=N -> N=NCC1CCC2=C(CC2)N1 | -147 ± 3 | 124 ± 3
CC([SiH3])(C=O)C(=O)Cl -> C/C(=C\O[SiH3])C(=O)Cl | -80 ± 2 | 112 ± 3
CC([SiH3])(C=O)C(=O)Cl -> C/C(C=O)=C(\Cl)O[SiH3] | -37 ± 2 | 120 ± 2
CC([SiH3])(C=O)C(=O)Cl -> CC(=C=O)C=O.[SiH3]Cl | -13 ± 2 | 139 ± 2
CC([SiH3])(C=O)C(=O)Cl -> CC([SiH3])=C=O.Cl.[C-]#[O+] | 86 ± 2 | 201 ± 2
CCCC(C)(OC)SN -> CCC/C(C)=[O+]\C.N[S-] | 225 ± 9 | 240 ± 9
CCCC(C)(OC)SN -> C=C(CCC)OC.NS | 88 ± 3 | 241 ± 3
CCCC(C)(OC)SN -> CCC/C(C)=[O+]/C.N[S-] | 230 ± 9 | 265 ± 9
CCCC(C)(OC)SN -> C=C(CCC)SN.CO | 70 ± 3 | 266 ± 3
CCCC(C)(OC)SN -> CC/C=C(/C)SN.CO | 67 ± 3 | 301 ± 3
CC/C(O)=N\CCCN -> CCC(=O)NCCCN | -53 ± 3 | 150 ± 3
C=C(OC)/C(Cl)=C/C -> COC1=C(Cl)C(C)C1 | 29 ± 2 | 176 ± 2
C=C(OC)/C(Cl)=C/C -> C=C=C(Cl)CC.C=O | 127 ± 2 | 279 ± 2
C=C(OC)/C(Cl)=C/C -> C=C/C(Cl)=C(\C)OC | 19 ± 2 | 322 ± 2
C=C(OC)/C(Cl)=C/C -> C=C=C(Cl)C=C.CO | 153 ± 2 | 387 ± 2
N/C(O)=N/N(P)/C=C(/N)C=O -> N/C(O)=[NH+]/N([PH-])/C=C(/N)C=O | 157 ± 3 | 175 ± 3
CN(P)/N=C\Cl.CP1NCC1O -> CN(P)N[C@H](Cl)O[C@H]1CNP1C | -49 ± 4 | 187 ± 4